Isomers, calculated energies in kcal/mol (gas phase, electronic energies; best shapes found; ±0.7 kcal/mol)

isomer,energy
C[C@]1(O)CCS[C@]1(C)C#N,0.0
CC(=O)C1(C)SCCC1=N,3.7
CCSC(C)(C#N)C(C)=O,9.6
C=C(O)C(C)(C#N)SCC,21.6

isomer,energy
C[C@@H]1[C@@H](C)OC2=NN[Si@@H](O)[C@@H]21,0.0
C[C@H]1O/C(=N\N)[C@]2([SiH2]O)C[C@H]12,31.2
C[C@H]1OC(N=N)=C([SiH2]O)[C@@H]1C,37.1